Easiest reactions found, calculated (electronic energies, gas phase; reactants and products apart; closed-shell steps only; from a machine-learned potential)

C=C=CC(C)Cl.CC(S)CS
  C=C[C@H](S[C@H](C)CS)[C@H](C)Cl   Ea = 190 ± 3 kJ/mol, energy change -139 ± 3 kJ/mol  (addition)
  C/C(=C\[C@H](C)Cl)S[C@H](C)CS   Ea = 215 ± 3 kJ/mol, energy change -154 ± 3 kJ/mol  (addition)
  C[C@@H](Cl)/C=C/CSC[C@H](C)S   Ea = 239 ± 4 kJ/mol, energy change -148 ± 3 kJ/mol  (addition)


N=C1N=C2CCCC1O2
  O=C1CCCC2NC2=N1   Ea = 190 ± 3 kJ/mol, energy change 2 ± 3 kJ/mol  ([1,5] shift of a group)
  N#CCCCC=O.[C-]#[NH+]   Ea = 199 ± 3 kJ/mol, energy change 17 ± 3 kJ/mol
  NC1=N[C@]23C[C@H]2C[C@H]1O3   Ea = 343 ± 3 kJ/mol, energy change 96 ± 3 kJ/mol
  N#C/N=C1/CCCCO1   Ea = 379 ± 3 kJ/mol, energy change -106 ± 3 kJ/mol


C=C/C=C(/CC)C(O)C(=C)C
  C=C[C@H]1C[C@@H](C)[C@H](O)/C1=C/C   Ea = 273 ± 9 kJ/mol, energy change -59 ± 2 kJ/mol
  C=C(C)C(O)C(/C=C/C)=C/C   Ea = 366 ± 2 kJ/mol, energy change -4 ± 2 kJ/mol  ([1,5] hydrogen shift)


CN1[SiH2]SCC1(C)N
  CN[SiH2]SCC(C)=N   Ea = 248 ± 2 kJ/mol, energy change 34 ± 2 kJ/mol
  CS[SiH2]N(C)C(C)=N   Ea = 327 ± 2 kJ/mol, energy change 8 ± 2 kJ/mol
  CN([SiH]=S)C(C)(C)N   Ea = 334 ± 9 kJ/mol, energy change -4 ± 2 kJ/mol
  C.CN1[SiH2]SCC1=N   Ea = 361 ± 2 kJ/mol, energy change 21 ± 2 kJ/mol  (loss of methane)


C=C(C)C(=S)/C(O)=N\O
  C=C(C)/C(S)=C(\O)N=O   Ea = 82 ± 3 kJ/mol, energy change 44 ± 3 kJ/mol  ([1,5] hydrogen shift)
  C=C(C)C(=S)C(=O)NO   Ea = 164 ± 3 kJ/mol, energy change -36 ± 3 kJ/mol  ([1,3] hydrogen shift)
  CC1(C)ON=C(O)C1=S   Ea = 211 ± 3 kJ/mol, energy change -76 ± 3 kJ/mol
  CC1=C([S-])C(O)=[N+](O)C1   Ea = 221 ± 3 kJ/mol, energy change 31 ± 3 kJ/mol  (ring closure (ring of 5))
  CC(C)=C=S.O=C=NO   Ea = 225 ± 3 kJ/mol, energy change 102 ± 3 kJ/mol


N#C/N=C1/C[C@@H]2C[C@H]1C2
  CC1CC=C/C1=N/C#N   Ea = 296 ± 9 kJ/mol, energy change -75 ± 3 kJ/mol
  C1=NCC2CC=C(C2)N=1   Ea = 339 ± 9 kJ/mol, energy change 175 ± 3 kJ/mol  ([1,5] shift of a group)
  N#C/N=C\CC1C=CC1   Ea = 359 ± 3 kJ/mol, energy change 82 ± 3 kJ/mol
  N=C=N[C@]12C[C@@H]3C[C@H]1[C@@H]32   Ea = 392 ± 3 kJ/mol, energy change 159 ± 3 kJ/mol


C[C@]1([C@H](N)Cl)CCCO1
  CC1(C=N)CCCO1.Cl   Ea = 92 ± 3 kJ/mol, energy change 74 ± 3 kJ/mol  (loss of hydrogen chloride)
  C=C(CCCO)C(N)Cl   Ea = 288 ± 3 kJ/mol, energy change 68 ± 3 kJ/mol
  C/C(CCCO)=C(\N)Cl   Ea = 299 ± 3 kJ/mol, energy change 57 ± 3 kJ/mol
  C[C@@H](CCC=O)[C@H](N)Cl   Ea = 351 ± 9 kJ/mol, energy change 7 ± 3 kJ/mol
  C=CC[C@@](C)(O)[C@H](N)Cl   Ea = 367 ± 3 kJ/mol, energy change 49 ± 3 kJ/mol


O=CN1CCN=C1F
  FC1=NCCN=CO1   Ea = 285 ± 2 kJ/mol, energy change 79 ± 2 kJ/mol  ([1,3] shift of a group)
  C=O.FC1=NCC=N1   Ea = 320 ± 2 kJ/mol, energy change 145 ± 2 kJ/mol  (loss of formaldehyde)
  O[C@H]1N2CC=N[C@@]12F   Ea = 330 ± 3 kJ/mol, energy change 154 ± 2 kJ/mol
  C=C/N=C(F)\N=C/O   Ea = 331 ± 2 kJ/mol, energy change 88 ± 2 kJ/mol
  C/C=N\C(F)=N\C=O   Ea = 340 ± 2 kJ/mol, energy change 74 ± 2 kJ/mol
  FC12N=CCN1CO2   Ea = 354 ± 2 kJ/mol, energy change 117 ± 2 kJ/mol
  O=C/N=C(\F)N1CC1   Ea = 358 ± 9 kJ/mol, energy change 139 ± 2 kJ/mol  ([1,3] shift of a group)
  O=CN1CC=[NH+][C-]1F   Ea = 377 ± 2 kJ/mol, energy change 233 ± 2 kJ/mol  ([1,2] hydrogen shift)